Calculated relative energies of isomers, kJ/mol (gas phase, no zero-point energy; best shapes found)

isomer,energy
Cc1ccoc1S,0
CC1=CC(O)C1=S,109 ± 2
CC1=CC1C(=O)S,141 ± 2
CC1=C[C@H]2O[C@@]12S,267 ± 2

---

isomer,energy
COCC(=N)C(C)F,0
C=CC(N)(F)COC,3 ± 2
CO/C=C(\F)C(C)N,42 ± 2
COC[C@]1(F)N[C@H]1C,59 ± 2
C[CH-]/[NH+]=C(/F)COC,191 ± 2

---

isomer,energy
CCC1(CN)CCOCN1,0
C=CC(CC)(CN)NCO,49 ± 3
CC[C@]1(NCO)CN[C@H]1C,74 ± 3
CC[C@]1(CN)[C@H](C)N1CO,79 ± 3

---

isomer,energy
C/N=N\C=N/C(C)C,0
C/N=N\CN1CC1C,73 ± 2
C=[N+]([CH-]C)C/N=N\C,162 ± 2
C=N[N-]C[NH+]1CC1C,232 ± 2

---

isomer,energy
C=C(C=S)C(=O)C(C)=O,0
C=c1c[s+]o/c1=C(/C)[O-],179 ± 9
C=C1OO/C1=C(/C)C=S,324 ± 3
C=C(C=S)C1=C(C)OO1,342 ± 3

---

isomer,energy
N=C1CC[C@H]2C(=O)OC[C@@]12S,0
N=C1CCC(=C=O)C1(S)CO,132 ± 3
CCC(=C=O)C(S)(C#N)CO,160 ± 3
N=C1CC[C@H](C#[O+])[C@]1([S-])CO,276 ± 3

---

isomer,energy
O=C(O)CC1COCO1,0
C=C(CC(=O)O)OCO,25 ± 2
O=C(O)/C=C/COCO,34 ± 2
O[C@H]1C[C@@H]2CO[C@@H](O2)O1,35 ± 2
COCO/C=C/C(=O)O,64 ± 2
[CH]OCC(O)CC(=O)O,243 ± 2

---

isomer,energy
CCN/C=C(\CN)C(S)OO,0
CC/[NH+]=C/[C@H](CN)[C@H]([S-])OO,44 ± 3
CC/[NH+]=C/[C@H](CN)[C@@H]([S-])OO,85 ± 3

---

isomer,energy
CC#CC#C/C(C=N)=C\F,0
CC#CC#C/C(C=N)=C/F,2 ± 3
CC#CC#CC1=CNC1F,59 ± 3

---

isomer,energy
CC/C(C=N)=C(/CN)CS,0
CCC(/C=N/N)=C(/C)CS,47 ± 3
C=C(CS)/C(=C\NN)CC,98 ± 3